Computed reactions, easiest found (gas phase, no zero-point energy; reactants and products apart; closed-shell steps only; from a machine-learned potential)

**C=CC(=O)CS(C)=O.CBC**
* CB(C)CCC(=O)CS(C)=O, barrier 0.25 ± 0.03 eV, reaction energy -1.54 ± 0.03 eV  (addition)
* C=CC(=O)CSC.CB(C)O, barrier 3.91 ± 0.03 eV, reaction energy -2.86 ± 0.03 eV
**COCCC(=O)/C=C\C(C)C**
* C=CC(=O)/C=C\C(C)C.CO, barrier 2.59 ± 0.02 eV, reaction energy +0.72 ± 0.02 eV  (loss of methanol)
* COCC/C(O)=C/[C@H]1C[C@@H]1C, barrier 2.73 ± 0.02 eV, reaction energy +0.67 ± 0.02 eV
* C=COC.CC(C)CC=C=O, barrier 2.97 ± 0.02 eV, reaction energy +1.11 ± 0.02 eV
* C/C=C/C=C(/CCOC)OC, barrier 3.22 ± 0.02 eV, reaction energy +0.92 ± 0.02 eV  ([1,5] shift of a group)
**COC(O)CO.N=CS/N=C\F**
* CO[C@H](CO)O[C@@H](F)NSC=N, barrier 2.23 ± 0.04 eV, reaction energy -0.56 ± 0.04 eV  (addition)
* CO[C@H](O)CO[C@@H](F)NSC=N, barrier 2.32 ± 0.04 eV, reaction energy -0.54 ± 0.04 eV  (addition)
* CO[C@H](CO)O[C@@H](N)S/N=C\F, barrier 2.38 ± 0.04 eV, reaction energy -0.45 ± 0.04 eV  (addition)
* COC(CO)OC=N.F/C=N\S, barrier 2.44 ± 0.04 eV, reaction energy +0.18 ± 0.04 eV
* COC(O)(/C=N\SC=N)CO.F, barrier 3.44 ± 0.04 eV, reaction energy -0.13 ± 0.04 eV
**N#CCC(=O)/C=C/B(O)O**
* C=C=NC(C=C=O)B(O)O, barrier 2.30 ± 0.03 eV, reaction energy +1.40 ± 0.03 eV  ([3,3] sigmatropic shift)
* N#C[C@H]1C(=O)[C@H]1CB(O)O, barrier 3.21 ± 0.09 eV, reaction energy +1.00 ± 0.03 eV
**CC(=O)NCC(=O)/C=C\CF**
* CC(=O)N/C=C(O)/C=C\CF, barrier 1.54 ± 0.03 eV, reaction energy +0.22 ± 0.03 eV
* CC(=O)N1CC(=O)C1CCF, barrier 3.72 ± 0.03 eV, reaction energy +0.46 ± 0.03 eV
* C.O=C=NCC(=O)/C=C\CF, barrier 3.84 ± 0.03 eV, reaction energy +0.75 ± 0.03 eV  (loss of methane)
**C/N=C(/O)C(N)(N)CF**
* CNC(=O)C(N)(N)CF, barrier 1.36 ± 0.03 eV, reaction energy -0.96 ± 0.03 eV  ([1,3] hydrogen shift)
* C/N=C(/O)C(=N)CF.N, barrier 2.23 ± 0.03 eV, reaction energy +0.59 ± 0.03 eV  (loss of ammonia)
**O=C(O)/C=C\C(=O)CCO**
* OCC[C@]12OC(O)=C[C@H]1O2, barrier 1.72 ± 0.02 eV, reaction energy +1.40 ± 0.02 eV
* OCCC1=C[C@H]2O[C@@]2(O)O1, barrier 1.75 ± 0.02 eV, reaction energy +1.38 ± 0.02 eV
* C=C(O)/C=C\C(=O)O.C=O, barrier 1.86 ± 0.02 eV, reaction energy +1.19 ± 0.02 eV  (loss of formaldehyde)
* O=C1C=CC(O)(CCO)O1, barrier 1.89 ± 0.02 eV, reaction energy -0.32 ± 0.02 eV
* O=C(O)CC1OCCC1=O, barrier 2.25 ± 0.02 eV, reaction energy -0.58 ± 0.02 eV
* O=C(O)C=C=C(O)CCO, barrier 2.89 ± 0.02 eV, reaction energy +0.95 ± 0.02 eV  ([1,3] hydrogen shift)
* CCO.O=C1C=CC(=O)O1, barrier 3.17 ± 0.02 eV, reaction energy +0.13 ± 0.02 eV  (loss of ethanol)
* O.O=C=C=CC(=O)CCO, barrier 3.65 ± 0.02 eV, reaction energy +2.18 ± 0.02 eV  (loss of water)
**N#CC(O)(CCl)CC1CC1**
* N#C/C(=C/C1CC1)CCl.O, barrier 3.17 ± 0.03 eV, reaction energy +0.44 ± 0.03 eV  (loss of water)
* N#C/C(=C\Cl)CC1CC1.O, barrier 3.23 ± 0.03 eV, reaction energy +0.52 ± 0.03 eV  (loss of water)
* CC/C=C/C(O)(C#N)CCl, barrier 3.56 ± 0.09 eV, reaction energy -0.25 ± 0.03 eV
* C=C1CC1.N=C=C(O)CCl, barrier 3.60 ± 0.03 eV, reaction energy +2.87 ± 0.03 eV
* O=C(CCl)CC1CC1.[C-]#[NH+], barrier 3.67 ± 0.03 eV, reaction energy +1.35 ± 0.03 eV
* CC1CC1.N#CC(=O)CCl, barrier 4.05 ± 0.03 eV, reaction energy +0.95 ± 0.03 eV
* CCl.N#CC(=O)CC1CC1, barrier 4.14 ± 0.03 eV, reaction energy +0.73 ± 0.03 eV  (loss of chloromethane)